Calculated relative energies of isomers, kcal/mol (gas phase, no zero-point energy; best shapes found; machine-learned potential, ±0.6 kcal/mol)

isomer,energy
CC[Si]1(C)CN=C1C,0
CC/[Si](C)=C\C(C)=N,12
CC/[Si](C)=C(\C)C=N,16
CC[Si@@]1(C)[C@@H]2N[C@@]21C,36
C=[Si](CC)C1(C)CN1,40
CC[Si]1(C)C2[C-](C)[NH+]21,69

isomer,energy
CO/C(C)=C/C=S,0
C=C(/C=C\S)OC,7
C=C(CC=S)OC,9
CO[C@@H]1C[C@H]1C=S,19
COC1=C(CS)C1,46